Partners for FCN=C=S: lowest calculated barriers found (gas phase, no zero-point energy; relative to separate molecules)

| partner | products | barrier (kcal/mol) | reaction energy (kcal/mol) |
|---|---|---|---|
| hydroxyborane | OBN(C=S)CF | 15.4 ± 0.5 | -47.6 ± 0.5 |
| ozone | FC/N=C1/OOOS1 | 16.8 ± 0.6 | -29.6 ± 0.6 |
| vinyl alcohol | O=CC/C(S)=N\CF | 19.9 ± 0.6 | -12.0 ± 0.6 |
| 1-methoxybutadiene | COC1C=CC/C(=N\CF)S1 | 27.2 ± 0.8 | -18.9 ± 0.8 |
| imidazole | FC/N=C1\S[C@H]2C=N[C@@H]1N2 | 27.3 ± 0.7 | 9.1 ± 0.7 |
| hydrazine | NN/C(S)=N\CF | 28.1 ± 0.5 | -7.2 ± 0.5 |
| phenol | O=C1C=CC=CC1C(=S)NCF | 28.4 ± 0.9 | -0.8 ± 0.8 |
| silane | FCN([SiH3])C=S | 36.2 ± 0.5 | -34.4 ± 0.4 |
| methyl vinyl ether | COCCC(=S)/N=C\F | 36.4 ± 0.6 | -10.9 ± 0.6 |
| hydrogen fluoride | FCNC(F)=S | 37.5 ± 0.4 | -9.7 ± 0.4 |
| phosphine | FCNC(P)=S | 52.3 ± 0.4 | -16.7 ± 0.4 |